Calculated reactions (electronic energies, gas phase; closed-shell steps only; machine-learned potential)

CC(/N=C/N)N(C)C=S
→ C/C=N/C(N)S/C=N/C: barrier 37.5 ± 0.7 kcal/mol  ([3,3] sigmatropic shift)

* * *

C=C=C(O)C(=O)SC
→ C=C=C([O-])C(=O)[SH+]C: barrier 52.2 ± 0.6 kcal/mol  ([1,4] hydrogen shift)
→ C=C=C(O)C(=S)OC: barrier 69.4 ± 0.6 kcal/mol  ([1,3] shift of a group)

* * *

C=C[C@@](C)(C=O)[C@@H](O)C(=C)Br
→ C=C(Br)C=O.C=C/C(C)=C\O: barrier 31.3 ± 0.8 kcal/mol
→ C/C(C=O)=C/CC/C(Br)=C/O: barrier 32.2 ± 0.8 kcal/mol  ([3,3] sigmatropic shift)
→ C/C(Br)=C\O.C=C=C(C)C=O: barrier 61.5 ± 0.8 kcal/mol
→ C=C[C@]1(C)C(O)=C(Br)C[C@@H]1O: barrier 62.0 ± 0.8 kcal/mol
→ C=CC1(C)COCC(Br)=C1O: barrier 65.4 ± 0.8 kcal/mol
→ C=C(Br)C=O.C=CC(C)C=O: barrier 87.8 ± 0.8 kcal/mol
→ C=C=C(C)C(O)C(=C)Br.C=O: barrier 90.3 ± 0.8 kcal/mol  (loss of formaldehyde)

* * *

C=C=CCC(NC=O)NSN
→ C=C=CCC(N=S)NC=O.N: barrier 49.8 ± 0.8 kcal/mol  (loss of ammonia)
→ C=C=CCC(/N=C\[O-])[NH2+]SN: barrier 50.4 ± 0.8 kcal/mol  ([1,3] hydrogen shift)
→ C=C1C=CC(NSN)NCO1: barrier 62.8 ± 0.8 kcal/mol
→ C=C1CCC(NSN)N=CO1: barrier 64.1 ± 0.8 kcal/mol

* * *

C=C1CC(C)(Cl)C1=N
→ C=C1CC(=C)C1=N.Cl: barrier 58.4 ± 0.6 kcal/mol  (loss of hydrogen chloride)
→ C=C1C=C(C)C1=N.Cl: barrier 59.3 ± 0.6 kcal/mol  (loss of hydrogen chloride)
→ C[C@@]1(Cl)C(=N)[C@H]2C[C@H]21: barrier 76.3 ± 0.6 kcal/mol
→ C=C(C#N)CC(C)Cl: barrier 81.7 ± 0.7 kcal/mol
→ C=CCC(C)(Cl)C#N: barrier 88.5 ± 0.6 kcal/mol

* * *

O=C(O)[C@@]12CC[C@@H](C1)OC2
→ O=C(O)C1(CO)CC=CC1: barrier 69.1 ± 0.4 kcal/mol
→ C1C[C@H]2C[C@@H]1CO2.O=C=O: barrier 77.2 ± 0.4 kcal/mol  (loss of carbon dioxide)
→ O=C(O)C1(CO)C=CCC1: barrier 81.0 ± 0.4 kcal/mol
→ O=CC1(C(=O)O)CCCC1: barrier 81.9 ± 2.0 kcal/mol
→ OC1(O)[C@H]2C[C@H]3C[C@]21CO3: barrier 97.4 ± 0.4 kcal/mol